Loss of hydrogen bromide, calculated (electronic energies, gas phase; products apart; closed-shell steps only; machine-learned potential, ±0.5 kcal/mol)

barrier, reaction energy in kcal/mol
C=CCCCBr>>Br.C=CCC=C  58  22
SC(Br)CCCCl>>Br.S=CCCCCl  37  18
CC#CC(Br)CCN>>Br.CC#C/C=C/CN  47  18
CCC(Br)C=O>>Br.C/C=C/C=O  56  16
FC(F)(F)CCCBr>>Br.C=CCC(F)(F)F  64  22
FC(F)CCC(Br)Br>>Br.FC(F)C/C=C/Br  57  20